Calculated reaction path (gas phase, no zero-point energy; from a machine-learned potential, ±3 kJ/mol)

CCC(OC=O)OCN → C/C=C/OCN.O=CO (loss of formic acid)

Reactant (Å):
C -1.815 -0.163 1.856
C -0.905 0.810 1.123
C 0.092 0.085 0.253
O 1.022 1.044 -0.343
C 2.041 1.427 0.431
O 2.243 1.074 1.562
O -0.571 -0.541 -0.776
C 0.234 -1.440 -1.557
N 0.825 -0.875 -2.726
H -2.381 -0.766 1.150
H -1.235 -0.832 2.491
H -2.519 0.372 2.491
H -0.349 1.422 1.833
H -1.479 1.474 0.477
H 0.700 -0.617 0.829
H 2.680 2.120 -0.123
H -0.440 -2.238 -1.854
H 1.016 -1.848 -0.914
H 0.113 -0.563 -3.369
H 1.397 -0.077 -2.488

Transition state (Å), 156 kJ/mol above it:
C -1.186 -0.514 2.476
C -1.130 0.150 1.110
C -0.543 -0.593 0.063
O 1.724 0.551 -0.212
C 1.803 1.542 0.553
O 0.928 1.919 1.376
O -0.867 -0.430 -1.157
C 0.074 -1.009 -2.212
N 0.860 -0.044 -2.817
H -2.015 -1.214 2.557
H -0.260 -1.048 2.681
H -1.303 0.243 3.247
H -0.236 0.960 1.187
H -2.014 0.700 0.804
H 0.248 -1.306 0.285
H 2.722 2.152 0.506
H -0.618 -1.477 -2.902
H 0.676 -1.737 -1.676
H 0.345 0.611 -3.382
H 1.464 0.415 -2.141

Product (Å), at 49 kJ/mol:
C -0.992 -0.404 2.443
C -1.416 -0.207 1.021
C -0.775 -0.772 -0.007
O 2.373 0.689 0.044
C 2.042 1.687 0.629
O 0.802 2.001 0.982
O -1.208 -0.671 -1.284
C -0.246 -1.088 -2.276
N 0.799 -0.167 -2.547
H -1.759 -0.933 3.009
H -0.074 -0.988 2.498
H -0.819 0.548 2.945
H 0.203 1.273 0.718
H -2.305 0.378 0.815
H 0.123 -1.367 0.145
H 2.740 2.467 0.944
H -0.844 -1.248 -3.167
H 0.186 -2.036 -1.951
H 0.442 0.719 -2.869
H 1.400 -0.014 -1.748

Bond lengths, start to saddle to product (Å; atoms in order): C2-H13 1.09, 1.21, 2.21; C3-O4 1.46, 2.55, 3.47; O6-H13 2.63, 1.52, 0.98